Substitution at carbon, calculated reaction energy (electronic energies, gas phase; relative to the pair in contact; products in contact; closed-shell steps only; machine-learned potential)

(reaction energy; kJ/mol)
O=[N+]([O-])OCC1CC1.[O-]O | O=[N+]([O-])[O-].OOCC1CC1 | -197 ± 3
O=[N+]([O-])OCOc1ccccc1.[O-]O | O=[N+]([O-])[O-].OOCOc1ccccc1 | -198 ± 4
CC#[O+].CO[N+](=O)[O-] | CO[N+](=O)OC.[C-]#[O+] | +62 ± 2
COCO[N+](=O)[O-].[F-] | COCF.O=[N+]([O-])[O-] | -122 ± 2
CO[N+](=O)[O-].[NH2-] | CN.O=[N+]([O-])[O-] | -285 ± 2
CO[N+](=O)[O-].O=N[O-] | CON=O.O=[N+]([O-])[O-] | -50 ± 2
O=[N+]([O-])OCF.[O-]O | O=[N+]([O-])[O-].OOCF | -228 ± 2
C=[O+]C.O=[N+]([O-])OCc1ccc(F)cc1 | C=O.CO[N+](=O)OCc1ccc(F)cc1 | +12 ± 4
O=[N+]([O-])OCC(F)(F)F.[Cl-] | O=[N+]([O-])OCC(F)(F)Cl.[F-] | +138 ± 3
N#Cc1ccc(CO[N+](=O)[O-])cc1.[Br-] | N#Cc1ccc(CBr)cc1.O=[N+]([O-])[O-] | +8 ± 4